Calculated reaction energies (gas phase, electronic energies; products apart; closed-shell steps only)

Reactions of CO[C@H]1N[C@H]1F
* COC(F)C=N, ΔE = -0.89 ± 0.02 eV
* COCC(=N)F, ΔE = -1.06 ± 0.02 eV
* CO.FC1C=N1, ΔE = +0.97 ± 0.02 eV
* COC1C=N1.F, ΔE = +0.76 ± 0.02 eV
* [CH2-]/[O+]=C/C(N)F, ΔE = +1.34 ± 0.02 eV
* CO/C(N)=C\F, ΔE = -0.49 ± 0.02 eV
* CNC(F)C=O, ΔE = -1.19 ± 0.02 eV

* * *

Reactions of CC(=N)CSCN(C)C(C)F
* C=C(C)N.CC(F)N(C)C=S, ΔE = +0.44 ± 0.03 eV
* C.CC(F)N(C)CSCC#N, ΔE = +0.30 ± 0.03 eV
* C=C=N.CSCN(C)C(C)F, ΔE = +1.58 ± 0.03 eV

* * *

Reactions of C1CN2NCC1O2
* OC1CC=NNC1, ΔE = -1.42 ± 0.02 eV
* ON1CCC=CN1, ΔE = +0.25 ± 0.02 eV
* ON1CC=CCN1, ΔE = +0.43 ± 0.02 eV

* * *

Reactions of NCC(S)CCl
* [NH3+]C[C-](S)CCl, ΔE = +2.16 ± 0.02 eV
* NC(CS)CCl, ΔE = -0.02 ± 0.02 eV
* C=CCNS.Cl, ΔE = +1.38 ± 0.02 eV
* NCCC(S)Cl, ΔE = +0.12 ± 0.02 eV
* NC/C=C/Cl.S, ΔE = +1.05 ± 0.02 eV
* N/C=C/CCl.S, ΔE = +0.77 ± 0.02 eV
* CCl.NCC=S, ΔE = +1.14 ± 0.02 eV

* * *

Reactions of C#CC1C=CC=C1C
* C#CC1=CC=CC1C, ΔE = -0.19 ± 0.01 eV
* C#CC1=C(C)C=CC1, ΔE = -0.33 ± 0.01 eV

* * *

Reactions of CC[C@H]1N[C@H]1Cc1ccccc1
* CC[CH-]/[NH+]=C\Cc1ccccc1, ΔE = +0.99 ± 0.04 eV